Calculated relative energies of isomers, kJ/mol (gas phase, electronic energies; best shapes found; from a machine-learned potential, ±2 kJ/mol)

CC1(C)SC1(F)CBr  0
CC(C)(Br)C1(F)CS1  7
C[C@@H](CBr)[C@]1(F)CS1  15
CC(C)(Br)C(=S)CF  26
CC(C)=C(F)SCBr  28
CC1(C)CC1(F)SBr  50